[R]C(C)=O with formic acid (addition): computed barriers for 7 substituents R (electronic energies, gas phase; relative to separate molecules; lowest routes found)

R = aminomethyl: CC(=O)CN.O=CO → C=C(CN)OC(O)O

| R | barrier (kcal/mol) | reaction energy (kcal/mol) |
|---|---|---|
| cyano | 37.8 ± 0.6 | 9.5 ± 0.6 |
| methyl | 39.5 ± 0.3 | 11.7 ± 0.3 |
| aminomethyl | 40.5 ± 0.6 | 13.6 ± 0.6 |
| H | 40.3 ± 0.3 | 9.7 ± 0.3 |
| 2-hydroxyethyl | 43.2 ± 0.4 | 15.0 ± 0.4 |
| difluoromethyl | 38.7 ± 0.7 | 10.0 ± 0.6 |
| vinyl | 38.5 ± 0.3 | 10.4 ± 0.3 |